[R]C#C with methanethiolate (addition): calculated barriers against R (gas phase, electronic energies; relative to the pair in contact; lowest routes found; ±0.6 kcal/mol)

R = benzyl: C#CCc1ccccc1.C[S-] → [CH-]=C(Cc1ccccc1)SC

barrier, reaction energy (kcal/mol)
- formyl  9.0  -1.6
- 2-thienyl  12.0  5.1
- 4-cyanophenyl  12.2  1.2
- 4-pyridyl  12.4  1.1
- benzyl  15.6  12.5
- trimethylsilyl  16.8  16.1
- allyl  20.2  16.8